Computed reactant, transition state and product (electronic energies, gas phase; ±1.3 kcal/mol)

CSCC1(C=N)CO1 → C=[O+][C-](C=N)CSC (ring opening)

17
reactant, positions in Å
C 1.1 0.9 2.3
S 0.9 -0.7 1.6
C 1.0 -0.4 -0.2
C -0.4 -0.6 -0.8
C -1.5 0.4 -0.5
N -1.2 1.5 -0.0
C -0.4 -1.3 -2.1
O -0.8 -1.9 -0.9
H 1.1 0.8 3.4
H 0.4 1.6 1.9
H 2.1 1.3 2.0
H 1.7 -1.0 -0.6
H 1.3 0.7 -0.3
H -2.5 -0.0 -0.8
H -2.1 2.0 0.1
H -1.2 -1.0 -2.8
H 0.5 -1.6 -2.6

17
transition state, 45 kcal/mol above the reactant
C 0.7 0.6 2.5
S 1.1 -1.0 1.8
C 1.2 -0.4 0.0
C -0.1 -0.4 -0.6
C -0.9 0.7 -0.8
N -0.4 1.9 -0.5
C -0.9 -1.4 -2.3
O -0.6 -1.6 -1.0
H 0.5 0.4 3.6
H -0.3 1.0 2.1
H 1.5 1.3 2.4
H 1.9 -1.1 -0.5
H 1.7 0.6 -0.0
H -1.9 0.5 -1.1
H -1.2 2.6 -0.6
H -1.9 -1.8 -2.6
H -0.2 -1.1 -2.9

17
product, 38 kcal/mol relative to the reactant
C 0.1 0.4 2.4
S 1.0 -1.1 1.8
C 1.4 -0.6 0.2
C 0.2 -0.3 -0.7
C -0.2 1.0 -1.0
N 0.5 2.1 -0.7
C -1.4 -1.4 -2.0
O -0.4 -1.4 -1.1
H -0.2 0.2 3.4
H -0.8 0.6 1.8
H 0.8 1.2 2.4
H 2.0 -1.4 -0.3
H 2.0 0.3 0.2
H -1.2 1.1 -1.5
H -0.0 2.9 -0.9
H -1.8 -2.4 -2.1
H -1.8 -0.6 -2.5

Changing bonds at start, saddle and product (Å; atoms numbered as listed): C4–C7 1.47, 2.11, 2.39


C=CSCCOC → C=COC.CC=S

17
reactant, positions in Å
C 3.0 -0.1 0.8
C 2.2 -0.5 -0.1
S 1.4 0.5 -1.3
C -0.1 -0.4 -1.5
C -1.1 -0.3 -0.4
O -1.6 1.0 -0.2
C -2.4 1.1 0.9
H 3.6 -0.8 1.4
H 3.2 1.0 1.0
H 2.0 -1.6 -0.3
H 0.1 -1.4 -1.8
H -0.6 0.1 -2.4
H -0.6 -0.7 0.6
H -1.9 -1.0 -0.5
H -3.2 0.5 0.9
H -2.7 2.1 1.0
H -1.8 0.9 1.9

17
transition state, 47 kcal/mol above the reactant
C 1.6 -0.3 0.6
C 2.2 -0.7 -0.6
S 1.7 0.1 -2.0
C -0.5 -0.3 -1.8
C -0.9 -0.2 -0.4
O -1.3 1.1 0.0
C -1.6 1.1 1.4
H 1.8 -0.8 1.6
H 1.5 0.8 0.8
H 2.6 -1.7 -0.6
H -0.5 -1.2 -2.2
H -0.7 0.6 -2.4
H 0.4 -0.4 0.3
H -1.4 -1.0 0.0
H -2.5 0.4 1.6
H -1.9 2.1 1.6
H -0.8 0.8 2.0

17
product, 15 kcal/mol relative to the reactant
C 2.0 1.2 0.2
C 2.3 0.5 -1.1
S 2.8 1.1 -2.5
C -0.9 -1.0 -1.5
C -1.3 -1.0 -0.2
O -1.3 0.1 0.5
C -2.1 0.0 1.7
H 2.6 0.8 1.0
H 2.2 2.3 0.1
H 2.1 -0.6 -1.0
H -0.9 -2.0 -2.0
H -0.5 -0.1 -2.0
H 0.9 1.1 0.4
H -1.7 -1.9 0.3
H -3.1 -0.1 1.5
H -1.9 0.9 2.3
H -1.8 -0.9 2.3

Bond lengths, start to saddle to product (Å; atoms in order): S3–C4 1.81, 2.20, 4.41; C5–H13 1.10, 1.50, 3.13; C1–H13 3.66, 1.28, 1.09